Computed reactions, easiest found (gas phase, no zero-point energy; products apart)

CNC1=C(F)CCO1

| product | barrier (kcal/mol) | reaction energy (kcal/mol) | kind |
|---|---|---|---|
| CNC(=O)C1(F)CC1 | 45.5 ± 2.1 | -19.3 ± 0.6 | [1,3] shift of a group |
| CN=C=C(F)CCO | 69.7 ± 0.6 | 18.5 ± 0.6 |  |
| CN[C]/C(F)=C\CO | 82.5 ± 0.6 | 37.7 ± 0.6 |  |
| C/N=C1\OCC=C1F.[H][H] | 88.4 ± 0.6 | 18.6 ± 0.6 | loss of hydrogen |


C=C=NC/C(=C\N)C(C)NC

| product | barrier (kcal/mol) | reaction energy (kcal/mol) | kind |
|---|---|---|---|
| C=C([C@@H](C)NC)[C@H](N)CC#N | 24.4 ± 0.8 | -25.4 ± 0.8 | [3,3] sigmatropic shift |
| C=C(C=N)C(C)NC.C=C=N | 37.9 ± 0.9 | 15.2 ± 0.8 |  |